Easiest reactions found, calculated (gas phase, no zero-point energy; relative to separate molecules; ±0.9 kcal/mol)

CONB(C)C.C[Si](N)(O)C=O
* CONB(C)O[C@H](C)[Si@@](C)(N)O, barrier 33.0 kcal/mol   ΔE -40.2 kcal/mol